Calculated barriers for different R in [R]CC(O)(O)C(C)(C)C (loss of chloromethane) (gas phase, electronic energies; products apart; closed-shell steps only; lowest routes found; ±0.6 kcal/mol)

R = chloro: CC(C)(C)C(O)(O)CCl → CC(C)(C)C(=O)O.CCl

barrier relative to R = H, reaction energy (kcal/mol)
methylthio: 0.0, 0.3
chloro: 0.7, -1.4
H: 0.0, -4.5
bromo: -3.7, -1.6
methoxy: 4.6, 0.6
(R = H: 78.5 kcal/mol)